Lowest calculated barriers found (electronic energies, gas phase; relative to separate molecules)

Reactant: O=C=Cc1cccs1.c1c[nH]cn1
Product: O=C1C=C2SC=C[C@H]2[C@H]2N=CN[C@@H]12
Barrier: 123 ± 4 kJ/mol
Reaction energy: -61 ± 4 kJ/mol

Reactant: O=C=Cc1cccs1.c1c[nH]cn1
Product: O=C1C=C2SC=C[C@H]2[C@@H]2NC=N[C@H]12
Barrier: 133 ± 4 kJ/mol
Reaction energy: -46 ± 4 kJ/mol

Reactant: O=C=Cc1cccs1.c1c[nH]cn1
Product: O/C(=C\c1cccs1)n1ccnc1
Barrier: 170 ± 4 kJ/mol
Reaction energy: -75 ± 4 kJ/mol

Reactant: O=C=Cc1cccs1.c1c[nH]cn1
Product: O=C=C[C@]12SC=C[C@H]1[C@H]1C=N[C@@H]2N1
Barrier: 177 ± 4 kJ/mol
Reaction energy: 69 ± 4 kJ/mol

Reactant: O=C=Cc1cccs1.c1c[nH]cn1
Product: O=C(Cc1cccs1)C1C=NC=N1
Barrier: 181 ± 4 kJ/mol
Reaction energy: -42 ± 4 kJ/mol

Reactant: O=C=Cc1cccs1.c1c[nH]cn1
Product: O=C[C@H](c1cccs1)[C@@H]1C=NC=N1
Barrier: 253 ± 4 kJ/mol
Reaction energy: -24 ± 4 kJ/mol


Reactant: C=CC=C=O.c1c[nH]cn1
Product: C=C/C=C(/[O-])n1cc[nH+]c1
Barrier: 25 ± 3 kJ/mol
Reaction energy: 7 ± 3 kJ/mol

Reactant: C=CC=C=O.c1c[nH]cn1
Product: C/C=C\C(=O)c1cnc[nH]1
Barrier: 144 ± 3 kJ/mol
Reaction energy: -145 ± 3 kJ/mol

Reactant: C=CC=C=O.c1c[nH]cn1
Product: C=CCC(=O)n1ccnc1
Barrier: 193 ± 3 kJ/mol
Reaction energy: -120 ± 3 kJ/mol

Reactant: C=CC=C=O.c1c[nH]cn1
Product: O=C/C=C\Cc1c[nH]cn1
Barrier: 207 ± 9 kJ/mol
Reaction energy: -103 ± 3 kJ/mol


Reactant: C=CC(=C)C.CC(C)C=C=O
Product: C=C(C)[C@H]1CC(=O)[C@H]1C(C)C
Barrier: 81 ± 2 kJ/mol
Reaction energy: -98 ± 2 kJ/mol

Reactant: C=CC(=C)C.CC(C)C=C=O
Product: C=CC(C)(C)OC#CC(C)C
Barrier: 185 ± 2 kJ/mol
Reaction energy: 60 ± 2 kJ/mol

Reactant: C=CC(=C)C.CC(C)C=C=O
Product: C=C(C)C(C)OC#CC(C)C
Barrier: 187 ± 2 kJ/mol
Reaction energy: 59 ± 2 kJ/mol


Reactant: C=CC(=C)C.O=C=CO
Product: CC1=CCC(=O)C(O)C1
Barrier: 73 ± 2 kJ/mol
Reaction energy: -272 ± 2 kJ/mol

Reactant: C=CC(=C)C.O=C=CO
Product: C=C(C)C(C)C(=O)C=O
Barrier: 78 ± 2 kJ/mol
Reaction energy: -193 ± 2 kJ/mol


Reactant: C=CC(=C)C.N#Cc1ccc(C=C=O)cc1
Product: C=C[C@]1(C)C[C@@]2(C#N)C=C[C@]1(C=C=O)C=C2
Barrier: 146 ± 5 kJ/mol
Reaction energy: 52 ± 5 kJ/mol

Reactant: C=CC(=C)C.N#Cc1ccc(C=C=O)cc1
Product: C=CC(=C)CC1(C=C=O)C=CC(C#N)=CC1
Barrier: 238 ± 5 kJ/mol
Reaction energy: 73 ± 5 kJ/mol


Reactant: C=CC(=C)C.O=C=CCC(=O)O
Product: C=C[C@]1(C)CC(=O)[C@H]1CC(=O)O
Barrier: 94 ± 2 kJ/mol
Reaction energy: -100 ± 2 kJ/mol

Reactant: C=CC(=C)C.O=C=CCC(=O)O
Product: CC1=CCC(=O)C(CC(=O)O)C1
Barrier: 128 ± 2 kJ/mol
Reaction energy: -212 ± 2 kJ/mol

Reactant: C=CC(=C)C.O=C=CCC(=O)O
Product: C=C(C)CCOC(=O)CC=C=O
Barrier: 166 ± 2 kJ/mol
Reaction energy: -45 ± 2 kJ/mol